Easiest reactions found, calculated (electronic energies, gas phase; reactants and products apart)

{"reactant": "C=CC(=S)N=S.CN1C=C1OP", "reactions_kcal_mol": [{"product": "CN1[C@@H]2CC=C(N=S)S[C@@]21OP", "barrier": 3.0, "reaction_energy": -85.2, "error": 2.2, "type": "[4+2] cycloaddition"}, {"product": "C=C/C(=N/[S-])SC1(OP)C=[N+]1C", "barrier": 8.3, "reaction_energy": -32.0, "error": 2.3, "type": "addition"}]}

{"reactant": "CC#CSC(C)(O)[SiH3]", "reactions_kcal_mol": [{"product": "CC(=O)[SiH3].CC=C=S", "barrier": 25.6, "reaction_energy": 4.8, "error": 0.6}, {"product": "C=C(O)[SiH3].CC=C=S", "barrier": 37.0, "reaction_energy": 10.2, "error": 0.6}, {"product": "CC#CS.CC(=O)[SiH3]", "barrier": 37.2, "reaction_energy": 16.3, "error": 0.6}, {"product": "C[C@@H]1[C]S[C@@](C)(O)[SiH2]1", "barrier": 48.0, "reaction_energy": 7.4, "error": 0.6}, {"product": "CC(O)=[SiH2].CC=C=S", "barrier": 49.5, "reaction_energy": 30.8, "error": 0.6}]}